Calculated reaction energies (electronic energies, gas phase; reactants and products apart; closed-shell steps only; from a machine-learned potential, ±0.7 kcal/mol)

reaction, reaction energy (kcal/mol)
[SiH3]CC1=N[C@]2(S)C[C@H]12>>[SiH3]CC1=CCC(S)=N1,-46.2
[SiH3]CC1=N[C@]2(S)C[C@H]12>>[SiH3]CC1=NC(=S)CC1,-50.7
CCCON(C=S)/N=C\F>>CCC=O.F/C=N\N=C\S,-24.6
CCCON(C=S)/N=C\F>>CCC=O.FC/N=N/C=S,-10.1
CC(Br)C1=C(CO)C1>>C/C=C1\CC1(Br)CO,-13.1
CC(Br)C1=C(CO)C1>>Br.C/C=C1C=C/1CO,25.4
CC(Br)C1=C(CO)C1>>C=C=C(CO)C(C)Br,-19.6
CC(Br)C1=C(CO)C1>>C=C1C/C1=C(\C)Br.O,5.1
CC(Br)C1=C(CO)C1>>C=C1C/C1=C(/C)Br.O,5.2
CC(Br)C1=C(CO)C1>>C[C@H](Br)[C@@H]1C[C@]12CO2,-4.4
CC(Br)C1=C(CO)C1>>C[C@H](Br)[C@H]1C[C@@]12CO2,-4.3
COC(C)CN(C)CCN>>C=CCN(C)CCN.CO,19.1
COC(C)CN(C)CCN>>C=N.COC(C)CN(C)C,22.0
CCN1OC[C@H](O)[Si@@]1(C)OC>>C/C=N\[Si@](C)(OC)[C@@H](O)CO,-32.5
CCN1OC[C@H](O)[Si@@]1(C)OC>>C/C=N/OC[C@H](O)[Si@@H](C)OC,17.8
CCN1OC[C@H](O)[Si@@]1(C)OC>>CCN1C[Si@@]1(OC)[C@@H](O)CO,-0.9
CCN1OC[C@H](O)[Si@@]1(C)OC>>CCN(OC)[Si](C)(C=O)OC,9.6
C#C/C(CC)=N\N1OO1.CSC1=CC1O>>CCC1=C=C[C@]2(SC)[C@@H](O)[C@@H]2N1N1OO1,-27.8